Calculated reactions (gas phase, no zero-point energy; relative to separate molecules; ±0.8 kcal/mol)

Reactions of N=N[SiH2]C=O.O=C1OSS1

| product | barrier (kcal/mol) | kind |
|---|---|---|
| N=N[SiH](C=O)OS.O=C=S | 25.6 |  |
| N=N[Si@H](C=O)O[C@H]1OSS1 | 36.8 | addition |